Easiest reactions found, calculated (gas phase, electronic energies; reactants and products apart; closed-shell steps only; from a machine-learned potential)

{
  "reactant": "CC(O)ON(CO)CNO",
  "reactions_kj_mol": [
    {
      "product": "CC=O.OCN(O)CNO",
      "reaction_energy": 64,
      "barrier": 231,
      "error": 3,
      "type": "loss of acetaldehyde"
    },
    {
      "product": "CC(O)O.OC/N=C\\NO",
      "reaction_energy": -83,
      "barrier": 267,
      "error": 3
    },
    {
      "product": "CC(O)O.OC/N=C/NO",
      "reaction_energy": -95,
      "barrier": 273,
      "error": 3
    }
  ]
}


{
  "reactant": "C[C@@H]1N[C@]1(O)Br.Cc1oc(=S)osoc1Br",
  "reactions_kj_mol": [
    {
      "product": "C/C(OC(=S)N1[C@@H](C)[C@@]1(O)Br)=C(\\Br)OSO",
      "reaction_energy": -121,
      "barrier": 62,
      "error": 5
    },
    {
      "product": "C[C@@H]1N[C@@]1(Br)O[C@]1(C)OC(=S)OSO[C@H]1Br",
      "reaction_energy": -105,
      "barrier": 222,
      "error": 5,
      "type": "addition"
    }
  ]
}


{
  "reactant": "CCCN(C)C=S",
  "reactions_kj_mol": [
    {
      "product": "C/N=C/S.C=CC",
      "reaction_energy": 137,
      "barrier": 257,
      "error": 2,
      "type": "loss of propene"
    },
    {
      "product": "C/N=C\\S.C=CC",
      "reaction_energy": 136,
      "barrier": 274,
      "error": 2,
      "type": "loss of propene"
    },
    {
      "product": "CCCS/C=N/C",
      "reaction_energy": 31,
      "barrier": 278,
      "error": 2,
      "type": "[1,3] shift of a group"
    },
    {
      "product": "CCC/N=C/SC",
      "reaction_energy": 27,
      "barrier": 283,
      "error": 2,
      "type": "[1,3] shift of a group"
    },
    {
      "product": "CN1CCCC1S",
      "reaction_energy": 16,
      "barrier": 330,
      "error": 2
    },
    {
      "product": "C=S.CC/C=N\\C",
      "reaction_energy": 173,
      "barrier": 331,
      "error": 2
    },
    {
      "product": "CN1CCCSC1",
      "reaction_energy": 16,
      "barrier": 345,
      "error": 9
    },
    {
      "product": "C=CC.CNC=S",
      "reaction_energy": 88,
      "barrier": 369,
      "error": 2,
      "type": "loss of propene"
    },
    {
      "product": "CCCN1CC1S",
      "reaction_energy": 115,
      "barrier": 374,
      "error": 2
    }
  ]
}